Computed reactions, easiest found (electronic energies, gas phase; products in contact; from a machine-learned potential)

reaction, reaction energy, barrier (eV)
COCC1CC[C+](C)C1>>C/[O+]=C/[C@@H]1CC[C@@H](C)C1  -0.49 ± 0.02  0.52 ± 0.02
COCC1CC[C+](C)C1>>COC[C@@H]1[CH+]C[C@@H](C)C1  +0.69 ± 0.02  1.45 ± 0.02
COCC1CC[C+](C)C1>>C=C(C)CC1C[O+](C)C1  +0.85 ± 0.02  1.52 ± 0.02
CC(=O)CC1CC[C+](C)C1>>CC(=O)C[C@@H]1[CH+]C[C@@H](C)C1  +0.61 ± 0.02  1.45 ± 0.02
CC(=O)CC1CC[C+](C)C1>>CC1=[O+][C@@H]2CC[C@](C)(C1)C2  -1.08 ± 0.02  2.25 ± 0.02
C[C+]1CCC(N)C1>>C=C(C)CCC=[NH2+]  -0.58 ± 0.02  0.39 ± 0.02
C[C+]1CCC(N)C1>>CC1CCC(=[NH2+])C1  -1.63 ± 0.02  0.88 ± 0.02
C[C+]1CCC(N)C1>>C[C@@H]1CC[C@H]2[NH2+][C@@H]12  -0.79 ± 0.02  0.96 ± 0.02
C[C+]1CCC(N)C1>>C[C@@H]1C[CH+][C@H](N)C1  +1.09 ± 0.02  1.53 ± 0.02
C[C+]1CCC(N)C1>>NC1CC[CH+]CC1  +0.41 ± 0.02  1.58 ± 0.02
C[C+]1CCC(OC(F)(F)F)C1>>C[CH+][C@@H]1CC[C@H]1OC(F)(F)F  +1.05 ± 0.03  1.35 ± 0.03
C[C+]1CCC(OC(F)(F)F)C1>>CC1=C[CH+]CC1.F.O=C(F)F  -0.49 ± 0.03  2.09 ± 0.03
C[C+]1CCC(OC(F)(F)F)C1>>[CH2+]/C(OC(F)(F)F)=C(/C)CC  +0.70 ± 0.03  3.21 ± 0.03
C[C+]1CCC(S(C)=O)C1>>CC1[CH+]C(S(C)=O)CC1  +0.25 ± 0.03  0.86 ± 0.03
C[C+]1CCC(S(C)=O)C1>>CC1(C)CCC([S+]=O)C1  +0.20 ± 0.03  1.40 ± 0.03
C[C+]1CCC(S(C)=O)C1>>CC1C[CH+]C(S(C)=O)C1  +0.28 ± 0.03  1.69 ± 0.03
C[C+]1CCC(S(C)=O)C1>>CS(=O)C1CC[CH+]CC1  +0.70 ± 0.03  1.82 ± 0.03
C[C+]1CCC(S(C)=O)C1>>CC1C=C([S+](C)O)CC1  -1.05 ± 0.03  2.17 ± 0.03
C[C+]1CCC(c2ccc(C(F)(F)F)cc2)C1>>FC(F)(F)c1ccc(C2CC[CH+]CC2)cc1  +0.44 ± 0.05  1.45 ± 0.05
C[C+]1CCC(CCl)C1>>C[C@@H]1CC[C@@H]2C[Cl+][C@@H]21  +0.57 ± 0.02  0.75 ± 0.02
C[C+]1CCC(CCl)C1>>CC1CC[C+](CCl)C1  +0.45 ± 0.02  0.99 ± 0.02
C[C+]1CCC(CCl)C1>>C[C@@H]1CC[C@@H]([CH+]Cl)C1  +0.76 ± 0.02  1.28 ± 0.02
C[C+]1CCC(CCl)C1>>C[C@@H]1C[CH+][C@@H](CCl)C1  +0.91 ± 0.02  1.43 ± 0.02
C[C+]1CCC(CCl)C1>>C[C@@H]1C[CH+][C@H](CCl)C1  +0.79 ± 0.02  1.68 ± 0.02
C[C+]1CCC(c2ccc(N)cc2)C1>>C=C(C)CCC=C1C=CC(=[NH2+])C=C1  -0.45 ± 0.04  0.19 ± 0.04
C[C+]1CCC(c2ccc(N)cc2)C1>>Nc1ccc(C2CC[CH+]CC2)cc1  +0.45 ± 0.04  1.39 ± 0.10
C[C+]1CCC(c2ccc(N)cc2)C1>>C[C+]1CCC(C2=CCC(=N)C=C2)C1  +1.40 ± 0.04  4.13 ± 0.10